Lowest calculated barriers found (gas phase, no zero-point energy; relative to separate molecules; products apart, ions in contact; closed-shell steps only; from a machine-learned potential)

Reactions of O=C1[C@H]2CO[C@@H]1[C@@H]2O
* O=C=COC/C=C\O, reaction energy 11.6 ± 0.3 kcal/mol, activation energy 29.3 ± 0.4 kcal/mol
* C=CC(O)C=O.[C-]#[O+], reaction energy -14.5 ± 0.3 kcal/mol, activation energy 43.4 ± 0.5 kcal/mol  (loss of carbon monoxide)


Reactions of C=C=C(C)C(F)(S)C(=C)C
* C=C[C@@]1(C)S[C@]1(F)C(=C)C, reaction energy -14.2 ± 0.7 kcal/mol, activation energy 34.1 ± 0.7 kcal/mol
* C=C(C)C(F)=S.CC#CC, reaction energy 10.2 ± 0.7 kcal/mol, activation energy 36.9 ± 0.7 kcal/mol
* C=C=C(C)C(=S)C(=C)C.F, reaction energy 4.5 ± 0.7 kcal/mol, activation energy 43.8 ± 0.7 kcal/mol  (loss of hydrogen fluoride)
* C#C/C(C)=C(/S)C(=C)C.F, reaction energy 9.5 ± 0.7 kcal/mol, activation energy 56.5 ± 0.8 kcal/mol  (loss of hydrogen fluoride)


Reactions of CC#CC#CONCC
* CC#CC=C=O.CC=N, reaction energy -51.0 ± 0.6 kcal/mol, activation energy 14.0 ± 2.1 kcal/mol


Reactions of NCC1CCC=C1CO
* C=N.OCC1=CCCC1, reaction energy 25.4 ± 0.6 kcal/mol, activation energy 57.0 ± 0.6 kcal/mol
* C=C1CCC=C1CO.N, reaction energy 12.2 ± 0.6 kcal/mol, activation energy 71.1 ± 0.6 kcal/mol  (loss of ammonia)
* NC[C@@H]1CCC[C@H]1C=O, reaction energy -6.1 ± 0.6 kcal/mol, activation energy 74.4 ± 0.6 kcal/mol
* C=O.NCC1C=CCC1, reaction energy 23.6 ± 0.6 kcal/mol, activation energy 93.3 ± 0.7 kcal/mol  (loss of formaldehyde)
* OC[C@@H]1[C@@H]2CC[C@H]1NC2, reaction energy -0.8 ± 0.6 kcal/mol, activation energy 105.2 ± 0.6 kcal/mol


Reactions of NC1=C(CF)C(F)(CF)O1
* NC(=O)/C(CF)=C(/F)CF, reaction energy -27.8 ± 0.7 kcal/mol, activation energy 18.1 ± 0.7 kcal/mol  (ring opening)
* C=C1C(=N)OC1(F)CF.F, reaction energy 0.3 ± 0.7 kcal/mol, activation energy 31.3 ± 0.7 kcal/mol  (loss of hydrogen fluoride)
* NC#CCF.O=C(F)CF, reaction energy 17.9 ± 0.7 kcal/mol, activation energy 43.6 ± 0.7 kcal/mol  (retro-[2+2] cycloaddition)


Reactions of CC1OC(N=O)=C1F
* C/C=C(\F)C(=O)N=O, reaction energy -28.5 ± 2.1 kcal/mol, activation energy 27.6 ± 2.1 kcal/mol  (ring opening)
* CC(=O)C(F)C#[N+][O-], reaction energy -33.8 ± 0.6 kcal/mol, activation energy 53.4 ± 0.6 kcal/mol
* CC1=C(F)/C(=N/O)O1, reaction energy -14.5 ± 0.6 kcal/mol, activation energy 63.6 ± 0.6 kcal/mol  ([1,5] hydrogen shift)
* O/N=C1\O[C@@H]2C[C@]12F, reaction energy -7.3 ± 0.6 kcal/mol, activation energy 78.2 ± 0.6 kcal/mol


Reactions of NCCC(Cl)(Cl)CO
* Cl.NC/C=C(\Cl)CO, reaction energy 20.6 ± 0.6 kcal/mol, activation energy 51.7 ± 0.6 kcal/mol  (loss of hydrogen chloride)
* Cl.NCC/C(Cl)=C\O, reaction energy 14.2 ± 0.6 kcal/mol, activation energy 58.7 ± 0.6 kcal/mol  (loss of hydrogen chloride)
* Cl.NCC/C(Cl)=C/O, reaction energy 15.9 ± 0.6 kcal/mol, activation energy 61.1 ± 0.6 kcal/mol  (loss of hydrogen chloride)
* NCC(Cl)(CO)CCl, reaction energy 0.9 ± 0.6 kcal/mol, activation energy 65.7 ± 0.6 kcal/mol
* C=CC(Cl)(Cl)CO.N, reaction energy 19.4 ± 0.6 kcal/mol, activation energy 67.7 ± 0.6 kcal/mol  (loss of ammonia)
* ClC1(Cl)CCOC1.N, reaction energy 11.6 ± 0.6 kcal/mol, activation energy 80.4 ± 0.6 kcal/mol  (loss of ammonia)
* NCCC(Cl)(Cl)C=O.[H][H], reaction energy 30.9 ± 0.6 kcal/mol, activation energy 102.2 ± 0.6 kcal/mol  (loss of hydrogen)
* C=N.CC(Cl)(Cl)CO, reaction energy 23.1 ± 0.6 kcal/mol, activation energy 107.5 ± 0.6 kcal/mol


Reactions of CC(S)C(=O)O.CC1=CNC1=S
* CC(=[SH+])C(=O)O.CC1=C([S-])NC1, reaction energy 23.0 ± 2.2 kcal/mol, activation energy 35.1 ± 2.2 kcal/mol  (hydrogen transfer between molecules)
* CC1=C2N[C@@H]1O[C@](O)([C@H](C)S)S2, reaction energy 43.0 ± 0.8 kcal/mol, activation energy 48.4 ± 0.8 kcal/mol  ([4+2] cycloaddition)
* CC1=C2N[C@@H]1[C@@](O)([C@H](C)S)OS2, reaction energy 49.3 ± 0.9 kcal/mol, activation energy 60.0 ± 0.8 kcal/mol  ([4+2] cycloaddition)